Calculated reaction path (electronic energies, gas phase; machine-learned potential, ±0.02 eV)

C#CN(S)OCSC → C=C=NS.CSC=O

15
reactant, positions in Å
C -2.24 -1.29 -1.86
C -1.38 -1.23 -1.01
N -0.40 -1.08 -0.09
S 0.54 -2.50 0.15
O -0.98 -0.63 1.15
C -0.57 0.72 1.36
S 1.20 0.99 1.53
C 1.64 1.42 -0.17
H -2.99 -1.36 -2.60
H 1.67 -1.83 0.41
H -0.95 1.36 0.56
H -1.04 0.99 2.30
H 1.58 0.56 -0.83
H 2.67 1.78 -0.13
H 1.00 2.21 -0.53

15
transition state, 0.89 eV above the reactant
C -1.70 -0.09 -1.24
C -0.91 -1.01 -1.02
N 0.05 -1.67 -0.45
S -0.30 -3.22 0.10
O 0.15 -0.68 1.29
C -0.49 0.48 1.31
S 0.50 2.00 1.19
C 1.41 1.60 -0.31
H -2.35 0.60 -1.71
H 0.98 -3.53 0.33
H -1.22 0.50 0.41
H -1.17 0.57 2.17
H 1.83 0.60 -0.23
H 2.22 2.32 -0.40
H 0.77 1.66 -1.19

15
product, -2.55 eV relative to the reactant
C -1.73 0.11 -1.28
C -0.81 -0.82 -1.29
N 0.12 -1.62 -1.37
S 0.02 -3.16 -0.64
O -0.20 -0.45 1.77
C -0.41 0.69 2.10
S 0.37 2.11 1.42
C 1.48 1.33 0.24
H -2.47 0.15 -2.07
H 1.20 -3.56 -1.12
H -1.76 0.83 -0.47
H -1.13 0.96 2.88
H 1.78 0.37 0.64
H 2.33 1.99 0.12
H 0.97 1.19 -0.71

Changing bonds at start, saddle and product (Å; atoms numbered as listed): N3–O5 1.44, 2.01, 3.36; C6–H11 1.09, 1.16, 2.91; C1–H11 3.81, 1.82, 1.08


NOC1=C(P)CCC1 → NOC1(C=P)CCC1

18
reactant, positions in Å
N 1.16 0.58 -2.62
O -0.08 0.66 -1.89
C 0.04 0.13 -0.64
C -0.72 0.53 0.39
P -1.90 1.90 0.30
C -0.50 -0.40 1.56
C 0.81 -1.12 1.19
C 0.89 -1.07 -0.34
H 1.44 1.56 -2.70
H 0.85 0.31 -3.55
H -1.76 2.32 1.65
H -3.07 1.15 0.60
H -1.34 -1.11 1.63
H -0.44 0.13 2.51
H 1.65 -0.57 1.61
H 0.85 -2.14 1.58
H 1.90 -0.97 -0.72
H 0.45 -1.95 -0.81

18
transition state, 3.04 eV above the reactant
N 0.13 -0.21 -2.62
O -0.33 0.70 -1.60
C 0.18 0.50 -0.39
C -0.57 1.10 0.66
P -2.09 2.00 0.38
C -0.62 -0.73 0.97
C 0.85 -1.05 1.16
C 1.37 -0.38 -0.12
H 0.56 0.42 -3.30
H -0.75 -0.50 -3.04
H 0.02 1.32 1.54
H -2.21 2.32 1.76
H -1.12 -1.30 0.19
H -1.27 -0.65 1.84
H 1.23 -0.56 2.06
H 1.08 -2.11 1.24
H 2.30 0.18 -0.04
H 1.47 -1.10 -0.92

18
product, 0.94 eV relative to the reactant
N -0.49 -0.59 -2.28
O -0.74 0.49 -1.38
C -0.15 0.24 -0.12
C -0.47 1.42 0.73
P -1.36 2.74 0.22
C -0.47 -1.10 0.60
C 1.00 -1.14 1.06
C 1.35 -0.14 -0.06
H -0.05 -0.14 -3.08
H -1.42 -0.85 -2.60
H -0.08 1.35 1.74
H -1.29 3.43 1.46
H -0.66 -1.87 -0.14
H -1.26 -1.09 1.35
H 1.13 -0.71 2.05
H 1.50 -2.11 1.03
H 2.06 0.66 0.15
H 1.62 -0.66 -0.97

Changing bonds at start, saddle and product (Å; atoms numbered as listed): C4–C6 1.51, 1.85, 2.52; P5–H11 1.42, 2.49, 2.42; C3–C6 2.33, 2.00, 1.55; C4–H11 2.42, 1.09, 1.08